Lowest calculated barriers found (gas phase, no zero-point energy; reactants and products apart; closed-shell steps only)

FC(F)(F)O[C@@H]1O[C@H]1c1cccs1
  [O-]C(/C=C1/C=CC=[S+]1)OC(F)(F)F   barrier 39.9 ± 2.2 kcal/mol; ΔE +31.0 ± 0.9 kcal/mol  (ring opening)

C/C(=C/N)[C@@H]1[C@@H](C)P1O
  C/C(=C/C(C)P=O)CN   barrier 23.9 ± 0.6 kcal/mol; ΔE +2.3 ± 0.6 kcal/mol
  CCP(O)/C=C(\C)C=N   barrier 69.7 ± 0.6 kcal/mol; ΔE -2.6 ± 0.6 kcal/mol

COc1ccc([C@@H]2O[C@H]2P(C)C)cc1
  COc1ccc(C(=O)CP(C)C)cc1   barrier 54.6 ± 2.2 kcal/mol; ΔE -29.1 ± 1.0 kcal/mol

CC(C)[C@@H]1O[C@H]1CCO
  CC(C)CC(=O)CCO   barrier 63.5 ± 2.0 kcal/mol; ΔE -25.1 ± 0.4 kcal/mol
  CC(C)=CC(O)CCO   barrier 64.4 ± 0.4 kcal/mol; ΔE -8.9 ± 0.4 kcal/mol
  CC(C)C(O)/C=C\CO   barrier 66.1 ± 0.4 kcal/mol; ΔE -5.6 ± 0.4 kcal/mol
  C=C[C@@H]1O[C@H]1C(C)C.O   barrier 72.3 ± 0.4 kcal/mol; ΔE +13.5 ± 0.4 kcal/mol  (loss of water)
  C=C(C)C.O=CCCO   barrier 73.5 ± 0.4 kcal/mol; ΔE +3.6 ± 0.4 kcal/mol
  C=O.CC(C)[C@@H]1O[C@H]1C   barrier 95.6 ± 0.4 kcal/mol; ΔE +19.7 ± 0.4 kcal/mol  (loss of formaldehyde)

CC(C)[C@@H]1O[C@@H]1F
  CC(C)C(F)C=O   barrier 56.8 ± 0.5 kcal/mol; ΔE -15.2 ± 0.5 kcal/mol
  CC(C)=CC(O)F   barrier 56.8 ± 0.5 kcal/mol; ΔE -14.7 ± 0.5 kcal/mol
  C[C@@H]1C[C@@H]1[C@H](O)F   barrier 62.6 ± 0.5 kcal/mol; ΔE -6.4 ± 0.5 kcal/mol
  C[C@@H]1[C@@H](C)O[C@@H]1F   barrier 63.9 ± 0.5 kcal/mol; ΔE -8.3 ± 0.5 kcal/mol
  CC(C)CC(=O)F   barrier 65.2 ± 2.1 kcal/mol; ΔE -36.5 ± 0.5 kcal/mol
  CC(C)C(=O)CF   barrier 67.0 ± 2.1 kcal/mol; ΔE -18.3 ± 0.5 kcal/mol

CC(=O)N[C@@H]1O[C@@H]1O
  CC(=O)/N=C/C(O)O   barrier 33.2 ± 0.6 kcal/mol; ΔE -5.0 ± 0.6 kcal/mol
  CC(=O)NCC(=O)O   barrier 37.2 ± 0.6 kcal/mol; ΔE -38.9 ± 0.6 kcal/mol
  CC(=O)NC(O)C=O   barrier 40.9 ± 0.6 kcal/mol; ΔE -18.4 ± 0.6 kcal/mol
  C/C(O)=N\[C@@H]1O[C@@H]1O   barrier 47.5 ± 0.6 kcal/mol; ΔE +10.0 ± 0.6 kcal/mol  ([1,3] hydrogen shift)
  C/C(O)=N/C(O)C=O   barrier 50.9 ± 0.6 kcal/mol; ΔE -7.4 ± 0.6 kcal/mol
  CC(=O)OC(O)C=N   barrier 59.5 ± 0.6 kcal/mol; ΔE -11.8 ± 0.6 kcal/mol
  C=C(O)N[C@@H]1O[C@@H]1O   barrier 67.9 ± 0.6 kcal/mol; ΔE +23.7 ± 0.6 kcal/mol  ([1,3] hydrogen shift)

C=COC.Clc1ccc(C2CO2)cc1
  CO[C@@H]1C[C@]2([C@H]3CO3)C=C[C@@]1(Cl)C=C2   barrier 40.2 ± 1.0 kcal/mol; ΔE +5.6 ± 1.0 kcal/mol  ([4+2] cycloaddition)
  CO[C@@H](C)[C@H]1C=C(Cl)C=C/C1=C1\CO1   barrier 56.1 ± 1.0 kcal/mol; ΔE +13.6 ± 1.0 kcal/mol  (addition)
  CO/C=C/[C@@H]1C=C([C@@H]2CO2)CC=C1Cl   barrier 60.4 ± 1.0 kcal/mol; ΔE +10.1 ± 1.0 kcal/mol  (addition)

FC(F)(F)O[C@@H]1O[C@@H]1Cl
  O=CC(Cl)OC(F)(F)F   barrier 46.3 ± 0.6 kcal/mol; ΔE -16.1 ± 0.6 kcal/mol
  O=C(Cl)COC(F)(F)F   barrier 58.6 ± 0.7 kcal/mol; ΔE -29.0 ± 0.6 kcal/mol
  O=C(CCl)OC(F)(F)F   barrier 62.7 ± 2.1 kcal/mol; ΔE -33.4 ± 0.6 kcal/mol
  F[C@@H]1O[C@@H]1Cl.O=C(F)F   barrier 71.6 ± 0.7 kcal/mol; ΔE +9.2 ± 0.6 kcal/mol

C#N.C[Si](C)(C)C1CO1
  C[Si](C)(C)/N=C\C1CO1   barrier 68.7 ± 0.7 kcal/mol; ΔE -21.1 ± 0.6 kcal/mol

NO.c1ccc(OC2CO2)cc1
  OCC(NO)Oc1ccccc1   barrier 42.4 ± 0.8 kcal/mol; ΔE -32.6 ± 0.8 kcal/mol

OC1=C(Cl)C=CC1
  OC1=CCC=C1Cl   barrier 32.5 ± 0.5 kcal/mol; ΔE -0.1 ± 0.5 kcal/mol  ([1,5] hydrogen shift)
  OC1C=CC=C1Cl   barrier 36.0 ± 0.5 kcal/mol; ΔE +8.6 ± 0.5 kcal/mol  ([1,5] hydrogen shift)
  O=C1CC=CC1Cl   barrier 69.2 ± 0.5 kcal/mol; ΔE -5.3 ± 0.5 kcal/mol
  O=C1CCC=C1Cl   barrier 89.3 ± 0.5 kcal/mol; ΔE -11.0 ± 0.5 kcal/mol  ([1,5] hydrogen shift)

CS[C@@]1(O)CC(=S)O[C@H]1C
  C=C(S)OC(C)C(=O)SC   barrier 51.5 ± 0.7 kcal/mol; ΔE +13.0 ± 0.7 kcal/mol
  C=CC(O)(CC(=O)S)SC   barrier 55.1 ± 0.8 kcal/mol; ΔE +7.7 ± 0.7 kcal/mol
  CSC1=CC(=S)OC1C.O   barrier 61.5 ± 0.7 kcal/mol; ΔE +4.2 ± 0.7 kcal/mol  (loss of water)
  CS[C@@]1(O)C=C(S)O[C@H]1C   barrier 62.5 ± 0.7 kcal/mol; ΔE +13.2 ± 0.7 kcal/mol  ([1,3] hydrogen shift)
  C=CC(O)(CC(O)=S)SC   barrier 67.1 ± 0.7 kcal/mol; ΔE +10.8 ± 0.7 kcal/mol
  CSC1=C(C)OC(=S)C1.O   barrier 70.5 ± 0.7 kcal/mol; ΔE +12.5 ± 0.7 kcal/mol  (loss of water)